Calculated reactions, lowest barriers found (gas phase, no zero-point energy; relative to the pair in contact; products in contact)

Reactions of N#Cc1ccc(C2CS2)cc1.[F-]

| product | barrier (kcal/mol) | reaction energy (kcal/mol) | kind |
|---|---|---|---|
| F.N#Cc1ccc([C-]2CS2)cc1 | 6.6 ± 0.8 | +6.0 ± 0.8 | hydrogen transfer between molecules |
| N#Cc1ccc(C([S-])CF)cc1 | 7.3 ± 0.8 | -13.2 ± 0.9 |  |
| N#Cc1ccc(C(F)C[S-])cc1 | 10.3 ± 0.8 | -10.0 ± 0.8 |  |
| F.N#Cc1ccc(/C=C/[S-])cc1 | 31.2 ± 2.2 | -29.5 ± 0.8 |  |
| N#Cc1ccc([CH-]CSF)cc1 | 44.0 ± 2.2 | +20.8 ± 0.8 |  |

---

Reactions of C=CC1CS1.C[O-]

| product | barrier (kcal/mol) | reaction energy (kcal/mol) | kind |
|---|---|---|---|
| C=CC(C[S-])OC | 4.2 ± 0.5 | -30.5 ± 0.5 |  |
| C=CC1[CH-]S1.CO | 4.3 ± 0.5 | +3.4 ± 0.5 | hydrogen transfer between molecules |
| C=C=CC[S-].CO | 7.0 ± 0.5 | -9.8 ± 0.5 |  |
| C=[C-]C1CS1.CO | 9.2 ± 0.5 | +8.6 ± 0.5 | hydrogen transfer between molecules |
| CO.[CH-]=CC1CS1 | 10.4 ± 0.5 | +9.3 ± 0.5 | hydrogen transfer between molecules |
| COC/C=C\C[S-] | 11.2 ± 0.5 | -30.5 ± 0.5 |  |

---

Reactions of C=[N+]([O-])[O-].FC(F)(F)C1CO1

| product | barrier (kcal/mol) | reaction energy (kcal/mol) | kind |
|---|---|---|---|
| C=[N+]([O-])OCC([O-])C(F)(F)F | 15.4 ± 0.8 | -4.3 ± 0.8 |  |
| C=C([O-])C(F)(F)F.C=[N+]([O-])O | 55.9 ± 2.1 | -12.8 ± 0.8 |  |
| C=[N+]([O-])O.[O-]/C=C/C(F)(F)F | 59.6 ± 2.1 | -21.1 ± 0.8 |  |
| C[N+](=O)[O-].[O-]/C=C\C(F)(F)F | 60.0 ± 2.1 | -32.1 ± 0.8 |  |

---

Reactions of ClCC1CS1.[CH2-]C#N

| product | barrier (kcal/mol) | reaction energy (kcal/mol) | kind |
|---|---|---|---|
| N#CCC(C[S-])CCl | 9.4 ± 0.6 | -43.8 ± 0.6 |  |
| C=C1CS1.CC#N.[Cl-] | 12.3 ± 0.6 | -29.1 ± 0.6 | loss of chloride |
| CC#N.[S-]C/C=C\Cl | 15.5 ± 0.6 | -18.3 ± 0.6 |  |

---

Reactions of BrC1CS1.C=C[O-]

| product | barrier (kcal/mol) | reaction energy (kcal/mol) | kind |
|---|---|---|---|
| C=COCC=S.[Br-] | 7.9 ± 0.5 | -27.7 ± 0.6 |  |
| C=COC(Br)C[S-] | 15.7 ± 0.5 | -13.2 ± 0.5 |  |
| C=COC1CS1.[Br-] | 21.0 ± 0.6 | -31.7 ± 0.6 | substitution at carbon |

---

Reactions of ClCC1CS1.[BH4-]

| product | barrier (kcal/mol) | reaction energy (kcal/mol) | kind |
|---|---|---|---|
| B.CC([S-])CCl | 15.2 ± 0.4 | -7.8 ± 0.4 |  |
| B.[S-]CCCCl | 18.7 ± 0.4 | -0.9 ± 0.4 |  |
| C=CCCl.[BH3-]S | 28.6 ± 0.4 | -24.5 ± 0.4 |  |

---

Reactions of Nc1ccc(C2CS2)cc1.[Br-]

| product | barrier (kcal/mol) | reaction energy (kcal/mol) | kind |
|---|---|---|---|
| Nc1ccc(C(Br)C[S-])cc1 | 17.6 ± 0.8 | +16.6 ± 0.8 |  |
| C=Cc1ccc(N)cc1.[S-]Br | 31.5 ± 0.8 | +22.3 ± 0.9 |  |

---

Reactions of C[O-].Cc1ccc(C2CS2)cc1

| product | barrier (kcal/mol) | reaction energy (kcal/mol) | kind |
|---|---|---|---|
| COCC([S-])c1ccc(C)cc1 | 2.5 ± 0.9 | -30.9 ± 0.8 |  |
| C=O.Cc1ccc(C(C)[S-])cc1 | 21.6 ± 0.8 | -26.9 ± 0.8 |  |